Isomers, calculated energies in kcal/mol (gas phase, no zero-point energy; best shapes found; ±0.5 kcal/mol)

O/C=C1/CCCCOC1  0
OCC1CCC=COC1  2
C=CCOCC(C)C=O  11
C=CCOCC(=C)CO  24
C=C(CO)COC1CC1  29

CC1C[C]OCC1  0
C[C@@H]1C[C@H]([C]O)C1  11
O[C]CC1CCC1  16

CCN(CCl)/C(C)=N\C  0
C=NC(C)N(CC)CCl  7
C=NCCN(CC)CCl  9
CCN(CCl)C1CN1C  19

C/C=N/C(C)=C/C=N  0
C=C/N=C(C)\C=C/N  4
C/C=N/C(C)=C=CN  20
CC/N=C(/C)C#CN  20

C=C1NCN=C1Cl  0
ClC1=NCC12CN2  38
C/N=C(/Cl)C1=NC1  42
C=N/C(Cl)=C1/CN1  45

CC(C)(Cl)C=N  0
C=C(C)C(N)Cl  3
CC1(C)NC1Cl  16

C/C(Cl)=C1\S[C@H](P)O[C@@H]1C  0
C/C(Cl)=C(\SC=P)C(C)O  8
C[C@@H](Cl)P[C@@H]1O[C@H](C)[C]S1  38

CC1CCC=C(F)S1  0
CCC1CC=C(F)S1  4
CCC/C=C\C(F)=S  11